Loss of formic acid, calculated barrier (gas phase, electronic energies; closed-shell steps only; machine-learned potential, ±0.6 kcal/mol)

(barrier; kcal/mol)
- CC(=C=S)CC(O)O → C=C(C)C=S.O=CO: 49.7
- N=C(OC=O)C(O)Cl → N=C=C(O)Cl.O=CO: 62.1
- CO[C@@]1(OC=O)[C@@H](C)[C@H]1C → COC1=C(C)C1C.O=CO: 52.8
- N=C(OC=O)C(O)Cl → N#CC(O)Cl.O=CO: 32.2
- OC1OCCNS1 → C1CSN1.O=CO: 74.1
- O=C(F)/C(F)=N\OCO → N=C(F)C(=O)F.O=CO: 78.4
- C=C(C)C(CC)OC=O → C=C(C)/C=C\C.O=CO: 52.3